Easiest reactions found, calculated (electronic energies, gas phase; reactants and products apart; closed-shell steps only)

reactant: CCC(Cl)C=O.N#CS/C=C\Br
product: CC/C(Cl)=C\OC(CBr)SC#N
barrier: 1.70 ± 0.04 eV
reaction energy: -0.45 ± 0.04 eV

reactant: CCC(Cl)C=O.N#CS/C=C\Br
product: CC[C@@H](Cl)C(=O)[C@@H](CBr)SC#N
barrier: 2.59 ± 0.04 eV
reaction energy: -1.34 ± 0.04 eV

reactant: CCC(Cl)C=O.N#CS/C=C\Br
product: CC[C@@](Cl)(C=O)[C@H](Br)CSC#N
barrier: 3.50 ± 0.04 eV
reaction energy: -1.02 ± 0.04 eV

reactant: CCC(Cl)C=O.N#CS/C=C\Br
product: CC[C@@](Cl)(C=O)[C@H](CBr)SC#N
barrier: 3.55 ± 0.04 eV
reaction energy: -1.06 ± 0.04 eV

reactant: CCN(CCCO)O[SiH](C)O
product: CC/N=C/CCO.C[SiH](O)O
barrier: 2.45 ± 0.03 eV
reaction energy: -1.25 ± 0.03 eV

reactant: CCN(CCCO)O[SiH](C)O
product: C/C=N/CCCO.C[SiH](O)O
barrier: 2.48 ± 0.04 eV
reaction energy: -1.24 ± 0.03 eV

reactant: CCN(CCCO)O[SiH](C)O
product: CC[NH+](CCCO)O[Si-](C)O
barrier: 2.49 ± 0.03 eV
reaction energy: 2.08 ± 0.03 eV

reactant: CCN(CCCO)O[SiH](C)O
product: C.CC[N+]1(CCCO)O[SiH]1[O-]
barrier: 2.72 ± 0.03 eV
reaction energy: 1.18 ± 0.03 eV

reactant: CCN(CCCO)O[SiH](C)O
product: C/C=N\CCCO.C[SiH](O)O
barrier: 2.76 ± 0.03 eV
reaction energy: -0.97 ± 0.03 eV

reactant: CCN(CCCO)O[SiH](C)O
product: C=CCO.CCNO[SiH](C)O
barrier: 3.21 ± 0.03 eV
reaction energy: 0.93 ± 0.03 eV

reactant: CCN(CCCO)O[SiH](C)O
product: C=O.CCN(CC)O[SiH](C)O
barrier: 4.36 ± 0.03 eV
reaction energy: 0.79 ± 0.03 eV

reactant: C=C(C)CSSCCC(C)=O
product: C=C(C)CSSC/C=C(/C)O
barrier: 3.03 ± 0.03 eV
reaction energy: 0.39 ± 0.03 eV

reactant: C=C(C)CSSCCC(C)=O
product: C=C(C)CS.CC(=O)CC=S
barrier: 3.22 ± 0.03 eV
reaction energy: 1.35 ± 0.03 eV

reactant: C=C(C)CSSCCC(C)=O
product: CC(=O)C[C@@H]1C[C@@H](C)CSS1
barrier: 4.30 ± 0.04 eV
reaction energy: -0.76 ± 0.03 eV

reactant: C=C(N)C(=S)CC
product: CCC1=C(N)CS1
barrier: 1.45 ± 0.02 eV
reaction energy: 0.28 ± 0.02 eV

reactant: C=C(N)C(=S)CC
product: CCC1(S)CC1=N
barrier: 2.15 ± 0.02 eV
reaction energy: 1.10 ± 0.02 eV

reactant: C=C(N)C(=S)CC
product: C/C=C(/[S-])C(C)=[NH2+]
barrier: 2.26 ± 0.02 eV
reaction energy: 0.59 ± 0.02 eV

reactant: C=C(N)C(=S)CC
product: CC/C(S)=C1\CN1
barrier: 2.71 ± 0.09 eV
reaction energy: 1.38 ± 0.02 eV

reactant: C=C(N)C(=S)CC
product: C=C(N)/C(S)=C/C
barrier: 2.71 ± 0.02 eV
reaction energy: 0.19 ± 0.02 eV

reactant: C=C(N)C(=S)CC
product: CCC(=S)C(C)=N
barrier: 2.88 ± 0.02 eV
reaction energy: -0.04 ± 0.02 eV

reactant: C=C(N)C(=S)CC
product: [CH-]=C([NH3+])C(=S)CC
barrier: 2.98 ± 0.02 eV
reaction energy: 2.52 ± 0.02 eV